Addition: 10 computed examples (electronic energies, gas phase; relative to separate molecules; closed-shell steps only; machine-learned potential, ±0.8 kcal/mol)

(barrier; kcal/mol)
Cc1nc(=O)os1.N=C=CC1C=C1>>C[C@@H]1SOC(=O)N1[C@H]1C=C1C=C=N  34.5
C=C1CC=NC1.NCN/N=C\Cl>>C=C1C=CN(C(Cl)NNCN)C1  41.5
C=CCPC.CC(C#N)NS>>CP/C=C\CC(=N)C(C)NS  36.7
CO[SiH3].PN1C=CCC1>>CO[SiH2]C1CCN(P)C1  41.5
N#CN=C1C=C1.NCC(O)[SiH3]>>NCC(O)[SiH2]N=C=NC1C=C1  30.7
O=C/C(S)=N/O.OC1(F)ONO1>>O/N=C(\S)C(O)OC1(F)ONO1  41.0
CPC(C)=C=O.SC1=NCC1>>CP[C@@H](C)C(=O)[C@]1(S)CC=N1  44.5
CC(C)(S)CO.Cc1nc(=O)oo1>>CC1=NC(O)(OCC(C)(C)S)OO1  39.0
CPC(C)=C=O.SC1=NCC1>>CPC(C)(C=O)N1CC=C1S  58.2
C/C(N)=C(\N)F.O=C1C2OP12>>CC(=N)[C@@](N)(F)[C@@]1(O)[C@H]2OP21  19.8